Easiest computed reactions found for C=C=COC(C)=O, by partner (gas phase, electronic energies; reactants and products apart; closed-shell steps only)

| partner | products | barrier (eV) | reaction energy (eV) |
|---|---|---|---|
| dimethylborane | C=CC1OC(C)=[O+][B-]1(C)C | 0.15 ± 0.03 | -2.63 ± 0.03 |
| trimethylphosphine | C=C=CO.CC(=O)CP(C)C | 3.24 ± 0.03 | 0.36 ± 0.03 |
| methylenetrimethylphosphorane | C=C=C(OC(C)=O)P(C)(C)(C)C | 0.61 ± 0.04 | -0.06 ± 0.04 |
| phosphine | C=CC(P)OC(C)=O | 1.41 ± 0.09 | -1.66 ± 0.02 |
| ethanol | C=CC(OCC)OC(C)=O | 2.03 ± 0.02 | -1.57 ± 0.02 |
| methylborane | BC/C(C)=C\OC(C)=O | 0.59 ± 0.03 | -1.83 ± 0.03 |
| pyridine | CC(=O)O/C=C1/C[C@@H]2C=C[C@H]1C=N2 | 1.14 ± 0.04 | -0.92 ± 0.04 |
| hydrogen cyanide | C#CC(C=N)OC(C)=O | 1.44 ± 0.03 | -0.32 ± 0.03 |
| hydrogen sulfide | C=C=CO.CC(=O)S | 1.91 ± 0.02 | 0.27 ± 0.02 |
| methylamine | [CH2-]/C(=C\OC(C)=O)[NH2+]C | 1.23 ± 0.03 | 0.89 ± 0.03 |
| ozone | C=C1OOOC1OC(C)=O | 0.14 ± 0.02 | -3.25 ± 0.02 |
| N,N-dimethylvinylamine | C=C(C=O)C(CC(C)=O)N(C)C | 1.27 ± 0.04 | -1.55 ± 0.04 |
| hydrogen bromide | C=C=COC(C)(O)Br | 0.83 ± 0.02 | 0.19 ± 0.03 |
| hydroxyborane | CC(=O)O/C=C(\C)BO | 0.66 ± 0.03 | -2.47 ± 0.03 |
| ammonia | [CH2-]/C([NH3+])=C/OC(C)=O | 1.34 ± 0.02 | 1.23 ± 0.02 |
| hydrazoic acid | CC(=O)O/C=C1\CNN=N1 | 0.84 ± 0.03 | -1.80 ± 0.03 |
| formonitrile oxide | CC(=O)O/C=C1\C=NOC1 | 0.46 ± 0.03 | -2.67 ± 0.03 |
| 1,3-butadiene | C=C1CC=CCC1OC(C)=O | 0.86 ± 0.02 | -2.66 ± 0.02 |
| silane | C=C=COC(C)O[SiH3] | 1.73 ± 0.03 | -1.04 ± 0.02 |